Computed reactant, transition state and product (gas phase, electronic energies; ±1.3 kcal/mol)

COC1(C)SC1=S → C=C(OC)C(=S)S

Start (Å)
C 0.3 -1.9 -0.4
O -0.6 -0.9 -0.1
C -0.1 0.3 0.2
C -1.2 1.3 0.3
S 1.1 0.4 1.7
C 1.2 0.7 -0.0
S 2.3 1.2 -1.2
H 0.9 -2.2 0.5
H 1.0 -1.6 -1.1
H -0.2 -2.8 -0.7
H -2.0 1.0 0.9
H -0.9 2.3 0.6
H -1.7 1.4 -0.7

Saddle point (Å), 33.6 kcal/mol above the start
C 0.3 -1.7 -1.1
O -0.6 -0.6 -0.9
C -0.3 0.4 -0.0
C -1.3 1.1 0.5
S 1.0 0.8 2.2
C 1.1 0.6 0.5
S 2.4 0.7 -0.5
H 0.9 -1.9 -0.2
H 1.0 -1.4 -1.9
H -0.3 -2.5 -1.4
H -0.7 0.9 1.7
H -1.1 2.2 0.7
H -2.3 0.9 0.3

Product (Å), +4.2 kcal/mol from the start
C 0.1 -1.8 -0.9
O -0.5 -0.5 -1.1
C -0.3 0.4 -0.2
C -1.4 1.1 0.3
S 1.4 1.1 1.9
C 1.1 0.8 0.2
S 2.3 0.9 -0.8
H -0.1 -2.1 0.1
H 1.2 -1.7 -1.0
H -0.2 -2.4 -1.7
H 0.2 0.8 2.4
H -1.2 1.9 1.0
H -2.4 0.9 -0.1

Changing bonds at start, saddle and product (Å; atoms numbered as listed): C3-S5 1.95, 2.63, 2.77; C4-H11 1.09, 1.39, 2.63; S5-H11 3.30, 1.72, 1.34


C=C=C1N/C1=C(/Cl)C#N → C=C=C=C1NN=C=C1Cl ([1,5] shift of a group)

Start (Å)
C 0.5 -2.3 2.0
C 0.5 -1.3 1.2
C 0.4 -0.2 0.4
N 1.2 0.8 -0.2
C -0.2 0.7 -0.4
C -1.2 1.3 -1.1
Cl -2.8 0.8 -0.8
C -0.9 2.3 -2.0
N -0.7 3.1 -2.8
H 0.5 -2.2 3.1
H 0.5 -3.3 1.7
H 1.8 0.4 -1.0

Saddle point (Å), 49.0 kcal/mol above the start
C 0.7 -2.3 2.0
C 0.3 -1.3 1.2
C 0.0 -0.4 0.4
N 0.9 1.4 -0.8
C -0.2 0.7 -0.5
C -1.4 1.2 -1.0
Cl -3.0 0.7 -0.6
C -1.0 2.2 -1.8
N 0.1 2.6 -2.1
H 0.8 -2.1 3.1
H 0.8 -3.3 1.6
H 1.6 0.9 -1.4

Product (Å), +31.3 kcal/mol from the start
C 0.4 -2.4 2.0
C 0.3 -1.3 1.1
C 0.2 -0.4 0.3
N 0.8 1.4 -1.2
C -0.1 0.7 -0.5
C -1.3 1.2 -0.9
Cl -2.9 0.7 -0.4
C -1.0 2.2 -1.8
N 0.3 2.4 -2.0
H 0.4 -2.2 3.0
H 0.5 -3.4 1.6
H 1.8 1.3 -1.1

Changing bonds at start, saddle and product (Å; atoms numbered as listed): C3-N4 1.46, 2.33, 2.44; N4-N9 4.01, 1.84, 1.36